Calculated reactions (gas phase, no zero-point energy; closed-shell steps only; from a machine-learned potential)

**SCC1=CCON1**

| product | barrier (kcal/mol) | kind |
|---|---|---|
| N=C(CS)CC=O | 43 ± 2 |  |
| SCc1ccon1.[H][H] | 53 ± 1 | loss of hydrogen |